Computed reactions, easiest found (gas phase, electronic energies; relative to separate molecules; from a machine-learned potential)

{
  "reactant": "C/C=C/C(N)P.C=NC1(S)CS1",
  "reactions_kcal_mol": [
    {
      "product": "C[C@@H](/C=C(/N)P)N(C)[C@@]1(S)CS1",
      "barrier": 31,
      "reaction_energy": -17,
      "error": 1,
      "type": "addition"
    },
    {
      "product": "C/C=C/[C@@H](N)PCN[C@]1(S)CS1",
      "barrier": 66,
      "reaction_energy": -20,
      "error": 1,
      "type": "addition"
    }
  ]
}

---

{
  "reactant": "C/N=C(O)/C(N)=C1\\NS1",
  "reactions_kcal_mol": [
    {
      "product": "C/N=C(\\O)C(=[NH2+])C(=N)[S-]",
      "barrier": 15,
      "reaction_energy": -17,
      "error": 2,
      "type": "ring opening"
    }
  ]
}